Calculated reactions, lowest barriers found (gas phase, no zero-point energy; products apart; closed-shell steps only; from a machine-learned potential)

# O=C1SCCC1CF

| product | barrier (eV) | reaction energy (eV) |
|---|---|---|
| C=C1CCSC1=O.F | 2.64 ± 0.02 | 0.49 ± 0.02 |
| O=C=C(CF)CCS | 3.08 ± 0.03 | 1.37 ± 0.02 |
| OC1=C(CF)CCS1 | 3.35 ± 0.02 | 0.81 ± 0.02 |
| O=CC(CF)CC=S | 3.42 ± 0.02 | 1.38 ± 0.02 |
| C=CC(CF)C(=O)S | 3.43 ± 0.09 | 1.01 ± 0.02 |
| C=CC(CF)C(O)=S | 3.87 ± 0.09 | 1.13 ± 0.02 |
| O=C1SCCCC1F | 4.59 ± 0.02 | 0.26 ± 0.02 |


# C=C(NC)[SiH](CN)O[SiH3]

| product | barrier (eV) | reaction energy (eV) |
|---|---|---|
| C/N=C(/C)[SiH](CN)O[SiH3] | 2.92 ± 0.03 | 0.15 ± 0.03 |
| [CH-]=C([NH2+]C)[SiH](CN)O[SiH3] | 3.16 ± 0.03 | 2.71 ± 0.03 |


# C=C(O)OCC1=C(C)CN1

| product | barrier (eV) | reaction energy (eV) |
|---|---|---|
| C=C1NCC1(C)CC(=O)O | 1.13 ± 0.03 | -1.80 ± 0.03 |
| C=C=O.CC1=C(CO)NC1 | 1.97 ± 0.03 | 0.62 ± 0.03 |
| C=C(O)O/C=C1\[NH2+]C[C-]1C | 3.36 ± 0.03 | 2.01 ± 0.03 |


# C#CC(CC)C(=C)Cl

| product | barrier (eV) | reaction energy (eV) |
|---|---|---|
| C#C/C=C(/C)Cl.C=C | 2.45 ± 0.02 | 0.96 ± 0.02 |
| C=C.C=C=CC(=C)Cl | 2.48 ± 0.02 | 1.02 ± 0.03 |
| CCC1=C(Cl)CC=C1 | 3.01 ± 0.02 | -1.57 ± 0.02 |
| C#CC(=C=C)CC.Cl | 3.11 ± 0.02 | 1.20 ± 0.02 |
| C#C[C@]1(CC)C[C@@H]1Cl | 3.11 ± 0.09 | 0.32 ± 0.02 |
| C#CC(C#C)CC.Cl | 3.25 ± 0.02 | 1.44 ± 0.02 |
| C#CCl.C=C=CCC | 3.40 ± 0.02 | 1.98 ± 0.02 |


# O=C=C(Cl)[C@H]1[C@@H]2CN1N2

| product | barrier (eV) | reaction energy (eV) |
|---|---|---|
| C=NN/C=C/C(Cl)=C=O | 1.66 ± 0.03 | -1.90 ± 0.03 |


# CCC1(C)COCC=N1

| product | barrier (eV) | reaction energy (eV) |
|---|---|---|
| C=C(CC)COCC=N | 2.95 ± 0.03 | 0.84 ± 0.03 |
| C/C=C(\C)COCC=N | 3.01 ± 0.03 | 0.80 ± 0.03 |
| CC.CC1=NC=COC1 | 3.29 ± 0.03 | 0.71 ± 0.03 |
| C.CCC1=NC=COC1 | 3.35 ± 0.03 | 0.63 ± 0.03 |
| C=CNC(C)(C=O)CC | 3.74 ± 0.03 | 0.22 ± 0.03 |
| C/C=N\C(C)(C=O)CC | 3.80 ± 0.09 | 0.18 ± 0.03 |
| CCC(C)(C)/N=C\C=O | 3.95 ± 0.09 | 0.35 ± 0.03 |


# C[C@]12CCO[C@@]1(N=N)CO2

| product | barrier (eV) | reaction energy (eV) |
|---|---|---|
| C=C1CCO/C(=N/N)CO1 | 1.68 ± 0.03 | -0.01 ± 0.03 |
| CC1(CC=O)OC/C1=N/N | 2.06 ± 0.03 | -0.02 ± 0.03 |
| C=C1CCO/C(=N\N)CO1 | 2.10 ± 0.03 | -0.30 ± 0.03 |
| C=C(N=N)OCCC(C)=O | 2.60 ± 0.03 | -0.02 ± 0.03 |
| C=C1CCOC1(CO)N=N | 2.78 ± 0.03 | -0.17 ± 0.03 |
| C=O.CC1=C(N=N)OCC1 | 2.86 ± 0.09 | 0.61 ± 0.03 |
| CC1(CCO)OC=C1N=N | 3.51 ± 0.03 | 0.65 ± 0.03 |
| C=C[C@]1(C)OC[C@@]1(O)N=N | 3.61 ± 0.03 | 0.53 ± 0.03 |


# C/C(O)=C(\C)C(C)(C)CP

| product | barrier (eV) | reaction energy (eV) |
|---|---|---|
| CC(=O)C(C)=C(C)C.CP | 2.48 ± 0.03 | 0.27 ± 0.03 |
| CC(=O)C(C)C(C)(C)CP | 2.66 ± 0.03 | -0.57 ± 0.03 |
| CC(C)(CP)[C@H]1C[C@@]1(C)O | 3.37 ± 0.03 | 0.32 ± 0.03 |
| C.CC(=C=O)C(C)(C)CP | 3.88 ± 0.03 | 0.46 ± 0.03 |